Easiest calculated reactions found for COCC=C=O, by partner (gas phase, no zero-point energy; relative to separate molecules; from a machine-learned potential)

- ozone → COCC1OOOC1=O (barrier 7.8 ± 0.7 kcal/mol, reaction energy -70.2 ± 0.8 kcal/mol)
- hydroxyborane → COC/C=C/OBO (barrier 17.6 ± 0.6 kcal/mol, reaction energy -54.1 ± 0.6 kcal/mol)
- 1,3-butadiene → C=C[C@H]1CC(=O)[C@H]1COC (barrier 20.3 ± 0.5 kcal/mol, reaction energy -23.1 ± 0.4 kcal/mol)
- ethanol → CCO/C(O)=C/COC (barrier 29.8 ± 0.4 kcal/mol, reaction energy -17.3 ± 0.4 kcal/mol)